Lowest calculated barriers found (gas phase, no zero-point energy; relative to separate molecules; ±0.8 kcal/mol)

# CC/C=C(/F)Cl.C[SiH]1SC1=S

| product | reaction energy (kcal/mol) | barrier (kcal/mol) |
|---|---|---|
| CC[C@@H]1S[Si@H](C)C(=S)[C@]1(F)Cl | -44.1 | 21.7 |
| C[C@@H](/C=C(/F)Cl)C(=S)[Si@H](C)S | -27.5 | 41.1 |